Easiest reactions found, calculated (gas phase, electronic energies; relative to separate molecules)

Reactant: C1CO1.C=P
Product: C1COPC1
Barrier: 159 ± 8 kJ/mol
Reaction energy: -281 ± 1 kJ/mol

Reactant: C1CO1.C=P
Product: C1CPCO1
Barrier: 193 ± 9 kJ/mol
Reaction energy: -210 ± 1 kJ/mol

Reactant: C1CO1.C=P
Product: CPC1CO1
Barrier: 200 ± 1 kJ/mol
Reaction energy: -125 ± 1 kJ/mol

Reactant: C1CO1.C=P
Product: C=[PH]1CCO1
Barrier: 208 ± 8 kJ/mol
Reaction energy: -142 ± 1 kJ/mol

Reactant: C1CO1.C=P
Product: O=CCCP
Barrier: 238 ± 8 kJ/mol
Reaction energy: -205 ± 1 kJ/mol

Reactant: C1CO1.C=P
Product: C=[PH]1COC1
Barrier: 267 ± 2 kJ/mol
Reaction energy: -2 ± 2 kJ/mol

Reactant: C=P.NC(=O)C1CO1
Product: CPOC(=N)C1CO1
Barrier: 78 ± 2 kJ/mol
Reaction energy: -87 ± 2 kJ/mol

Reactant: C=P.NC(=O)C1CO1
Product: C=PO[C@@H](N)[C@@H]1CO1
Barrier: 170 ± 2 kJ/mol
Reaction energy: -40 ± 2 kJ/mol

Reactant: C=P.NC(=O)C1CO1
Product: CPNC(=O)C1CO1
Barrier: 175 ± 2 kJ/mol
Reaction energy: -140 ± 2 kJ/mol

Reactant: C=P.NC(=O)C1CO1
Product: C=PO[C@@H](N)[C@H]1CO1
Barrier: 189 ± 2 kJ/mol
Reaction energy: -36 ± 2 kJ/mol

Reactant: C=P.c1csc(C2CO2)c1
Product: C1=C[C@@]2([C@H]3CO3)PC[C@@H]1S2
Barrier: 61 ± 3 kJ/mol
Reaction energy: -77 ± 3 kJ/mol

Reactant: C=P.c1csc(C2CO2)c1
Product: C1=CC2CPOCC=C2S1
Barrier: 142 ± 9 kJ/mol
Reaction energy: -199 ± 3 kJ/mol